Computed reactions and their energies (gas phase, electronic energies; products apart; ±0.6 kcal/mol)

Reactions of C/C(=C/O)C(C)C#CF

| product | reaction energy (kcal/mol) |
|---|---|
| C[C@H]1/C(=C\F)[C@@]1(C)C=O | -22.2 |
| C[C@H]1/C(=C\F)[C@]1(C)C=O | -23.2 |
| C#CF.C/C=C(\C)C=O | 12.4 |
| C[C@H]1C=C(F)[C@]1(C)C=O | -33.2 |
| CC=C=C(F)/C(C)=C\O | -22.1 |